Isomers by computed energy, eV (gas phase, no zero-point energy; best shapes found; machine-learned potential)

isomer,energy
CCOC(=O)/C=C1\CO1,0.00
CCOC(=O)C#CCO,0.09 ± 0.02
CCOC(O)=C=C=CO,1.30 ± 0.02

---

isomer,energy
COC1=NC(C)C=C1Cl,0.00
COc1[nH]c(C)cc1Cl,0.09 ± 0.03
COc1c(Cl)ccn1C,0.27 ± 0.03
COC1=C(Cl)CC(C)=N1,0.30 ± 0.03
COC1=C(Cl)C(C)C=N1,0.49 ± 0.03
C=C/C=C(/Cl)C(=N)OC,0.66 ± 0.03

---

isomer,energy
CC1(O)CCSC(=S)C1,0.00
CC(=O)CCSC(C)=S,0.14 ± 0.03
CCSC(=S)CC(C)=O,0.23 ± 0.03
C=C(S)SCCC(C)=O,0.69 ± 0.03
C[C@]12CCS[C@](S)(C1)O2,0.78 ± 0.03
C=CC(C)(O)CC(=S)S,0.96 ± 0.03
C=C(S)SC/C=C(/C)O,1.12 ± 0.03
CC(O)(CC=S)CC=S,1.18 ± 0.03
C=C(O)CCSC(=C)S,1.24 ± 0.03
CC(O)(C=C=S)CCS,1.26 ± 0.03

---

isomer,energy
CN1CCC1=C=C=NC#N,0.00
CN(C#N)C=C=C1CC=N1,0.44 ± 0.03
C=NC(=C)C#CN(C)C#N,0.48 ± 0.03
CN(C#N)C#CC1=NCC1,0.59 ± 0.03
C[N+](=C=CC1=CC[N-]1)C#N,2.75 ± 0.09

---

isomer,energy
CN/C(C)=N\N=C(/Cl)C(C)S,0.00
C=N/C(C)=N\N[C@H](Cl)[C@H](C)S,0.42 ± 0.03
C/N=C(C)\N=N/[C@H](Cl)[C@H](C)S,0.91 ± 0.03
C/N=C(C)\N=[NH+]/[C@H](Cl)[C@H](C)[S-],1.95 ± 0.03
C/N=C(C)\[NH+]=N/[C@H](Cl)[C@H](C)[S-],2.04 ± 0.03

---

isomer,energy
C=C1C[C@H]2CB[C@H]2[C@H]1C,0.00
C#C[C@H](C)[C@@H]1BC[C@@H]1C,1.28 ± 0.03
B[C@H](C(=C)C)[C@@H](C)C#C,1.32 ± 0.03
B=C(C(C)C)C(C)C#C,2.02 ± 0.03

---

isomer,energy
C=N/C=C/CN,0.00
C=N/C=C\CN,0.01 ± 0.02
C1NCN2CC12,0.05 ± 0.02
C=NC/C=N/C,0.10 ± 0.02
C=CNCN=C,0.15 ± 0.02
C1NC[C@@H]2N[C@H]12,0.15 ± 0.02
C=NCC1CN1,0.56 ± 0.02

---

isomer,energy
O=C(F)Cc1ccc(C(F)(F)F)cc1,0.00
O=C(F)/C=C1/C=CC(C(F)(F)F)=CC1,1.05 ± 0.04
FC1=CC2=CC=C(C(F)(F)F)CC2O1,1.76 ± 0.04

---

isomer,energy
C#CN(C)C=C(C)C,0.00
C[N+]1=CC(C)(C)C=[C-]1,0.35 ± 0.02
C=[C-]/[N+](C)=C\C(=C)C,0.91 ± 0.02

---

isomer,energy
[SiH3][C@H]1C[C@H]2CC[C@@H]1O2,0.00
O[C@H]1CC=CC[C@@H]1[SiH3],0.09 ± 0.02
C/C=C\CC([SiH3])C=O,0.57 ± 0.02
C=CCCC([SiH3])C=O,0.63 ± 0.02
O=CC/C=C\CC[SiH3],0.66 ± 0.02
[SiH3][C@H]1CC[C@H]2C[C@@H]1O2,0.70 ± 0.02